Calculated reaction energies (electronic energies, gas phase; reactants and products apart; closed-shell steps only; machine-learned potential)

Start: C=CCCCC(C)C=O

| product | reaction energy (kcal/mol) | kind |
|---|---|---|
| C[C@H]1CCC=CC[C@H]1O | -10 ± 1 |  |
| CC1=COC(C)CCC1 | -6 ± 1 |  |
| C=CCCCC=C.C=O | +32 ± 1 | loss of formaldehyde |
| C=CCCC.CC=C=O | +23 ± 1 |  |

Start: O/C=C1\C(=S)O[C@H]2S[C@@H]12

| product | reaction energy (kcal/mol) | kind |
|---|---|---|
| O=CC1=C(S)O[C@H]2S[C@@H]12 | +7 ± 1 | [1,5] hydrogen shift |

Start: C=C1CC(=O)C(=O)N1

| product | reaction energy (kcal/mol) | kind |
|---|---|---|
| C=C1CC(=O)C(O)=N1 | +9 ± 1 | [1,3] hydrogen shift |
| CC1=NC(=O)C(=O)C1 | +6 ± 1 | [1,3] hydrogen shift |

Start: CC1=C(C)C(=O)CC(C)C1

| product | reaction energy (kcal/mol) | kind |
|---|---|---|
| C[C@H]1CC(O)=C2C[C@@]2(C)C1 | +44 ± 1 |  |
| C.CC1=C(C)C(=O)CC=C1 | +18 ± 1 | loss of methane |
| CC(=C=O)/C(C)=C\C(C)C | +31 ± 1 |  |

Start: O=C1CNNS1

| product | reaction energy (kcal/mol) | kind |
|---|---|---|
| [O+]#CCNN[S-] | +57 ± 2 | ring opening |
| O=C=CN[NH2+][S-] | +43 ± 1 |  |
| O=C=CNNS | +34 ± 1 |  |
| OC1=CNNS1 | +21 ± 1 | [1,3] hydrogen shift |

Start: C#CC(O)(O)O.ClC1C[SiH2]C1

| product | reaction energy (kcal/mol) | kind |
|---|---|---|
| C=C([Si@@H]1C[C@@H](Cl)C1)C(O)(O)O | -51 ± 1 | addition |
| C=C([C@H]1[SiH2]C[C@@H]1Cl)C(O)(O)O | -46 ± 1 | addition |

Start: CC[C@]12CCC[C@H]1[C@@]2(O)F

| product | reaction energy (kcal/mol) | kind |
|---|---|---|
| CC[C@]12CCC[C@H]1C2=O.F | +17 ± 1 | loss of hydrogen fluoride |
| CCC1(C(=O)F)CCCC1 | -30 ± 1 |  |
| CC[C@@H]1CCC[C@H]1C(=O)F | -30 ± 1 |  |
| C/C=C1/CCCCC1(O)F | -16 ± 1 |  |

Start: CCC(C)(N)S.S=C1NS1

| product | reaction energy (kcal/mol) | kind |
|---|---|---|
| CCC(C)(N)SSC(=N)S | -50 ± 1 |  |